Calculated relative energies of isomers, kcal/mol (gas phase, no zero-point energy; best shapes found; machine-learned potential, ±0.6 kcal/mol)

| isomer | energy |
|---|---|
| C[Si@@H]1CC=C2CC[C@H]21 | 0.0 |
| C1=C2CCC2[SiH2]CC1 | 3.7 |
| C=CC1=C([SiH2]C)CC1 | 13.9 |
| C/C=C1/CC/C1=[SiH]/C | 34.1 |
| CC/C=C1/CCC1=[SiH2] | 43.2 |

| isomer | energy |
|---|---|
| O=C1NCC(=O)C(O)(CBr)N1 | 0.0 |
| NCC1(O)OC(=O)N=C1CBr | 11.1 |
| NCC(=O)C(O)(CBr)N=C=O | 18.1 |
| N[C@@H]1C(=O)[C@](O)(CBr)N=C1O | 19.9 |

| isomer | energy |
|---|---|
| CB1CCC[C@@H]2C[C@H]12 | 0.0 |
| C=CC1CCCB1C | 2.7 |
| C=CB1CCCC1C | 3.6 |
| C=CB(C)C1CCC1 | 22.9 |

| isomer | energy |
|---|---|
| C=CC(C)c1ccc(Cl)cc1 | 0.0 |
| C=CCCc1ccc(Cl)cc1 | 0.5 |
| Clc1ccc(C2CCC2)cc1 | 3.6 |

| isomer | energy |
|---|---|
| CCC(C=S)S(C)=O | 0.0 |
| CS(=O)CCCC=S | 1.9 |
| CS(=O)C1CCC1S | 2.0 |
| C[S+](O)[CH-]CCC=S | 27.9 |
| C[S+]1[CH-]C(S)CCO1 | 28.6 |
| C[S+]1[CH-]CCC(S)O1 | 29.2 |
| [CH2-][S+](O)C1CCC1S | 31.8 |
| C[S+](O)[C-]1CCC1S | 33.6 |

| isomer | energy |
|---|---|
| O=[N+]([O-])C1CCC1 | 0.0 |
| O=NOC1CCC1 | 1.9 |
| [O-][N+]1=CCCCO1 | 4.0 |
| [O-][N+](O)=C1CCC1 | 14.7 |